[R]C1=CC(=O)C=CC1=O with hydrogen bromide (addition): computed barriers for 15 substituents R (gas phase, no zero-point energy; relative to separate molecules; lowest routes found; ±0.9 kcal/mol)

R = allyl: Br.C=CCC1=CC(=O)C=CC1=O → C=CCC1=CC(=O)CC(Br)C1=O

R,barrier / kcal/mol,reaction energy / kcal/mol
dimethylamino,38.1,-16.0
tert-butyl,39.8,-14.5
dimethylphosphino,40.4,-16.4
allyl,40.8,-14.0
methylsulfinyl,40.9,-14.3
chloromethyl,41.4,-13.9
methoxycarbonyl,41.8,-13.8
ethynyl,41.8,-13.8
bromo,42.1,-13.8
fluoro,42.3,-13.7
difluoromethyl,42.4,-13.5
nitro,42.7,-13.9
cyano,43.1,-13.4
formyl,44.7,-13.7
acetamido,50.0,-12.3